Easiest reactions found, calculated (gas phase, electronic energies; reactants and products apart; closed-shell steps only; from a machine-learned potential)

**C[SiH2]/C(=C\Br)C(Cl)CCP**

| product | barrier (kcal/mol) | reaction energy (kcal/mol) | kind |
|---|---|---|---|
| C[SiH2][C@@H]1[C@H](Cl)CCP[C@H]1Br | 43.3 ± 0.7 | -25.1 ± 0.7 |  |
| C[SiH2]C(=C\Br)/C=C/CP.Cl | 52.9 ± 0.7 | 14.8 ± 0.7 | loss of hydrogen chloride |
| C=CP.C[SiH2]/C(=C/Cl)CBr | 55.8 ± 0.8 | 23.3 ± 0.7 |  |
| C#CC(Cl)CCP.C[SiH2]Br | 58.9 ± 0.7 | 10.1 ± 0.7 |  |
| C[SiH2][C@@]1(CBr)[C@H](Cl)[C@H]1CP | 70.2 ± 0.8 | 5.3 ± 0.7 |  |
| C[SiH2]/C(Br)=C\C(Cl)CCP | 84.5 ± 0.7 | -2.4 ± 0.7 |  |


**C=C1CNOC(=O)O1**

| product | barrier (kcal/mol) | reaction energy (kcal/mol) | kind |
|---|---|---|---|
| C=C1C[NH+]([O-])C(=O)O1 | 33.6 ± 0.6 | 24.7 ± 0.6 | [1,2] shift of a group |
| C=C([O-])C=[NH2+].O=C=O | 58.0 ± 0.6 | -29.7 ± 0.6 | loss of carbon dioxide |
| C=C(C=N)OC(=O)O | 60.5 ± 0.6 | -37.3 ± 0.6 |  |
| O=C1CNOC(=O)C1 | 60.6 ± 0.6 | -11.3 ± 0.6 | [1,3] shift of a group |
| C=C1OC(=O)OC1N | 64.2 ± 0.6 | -47.8 ± 0.6 |  |
| C=C1CN2OC2(O)O1 | 71.9 ± 0.6 | 14.9 ± 0.6 |  |
| CC12CN1OC(=O)O2 | 75.3 ± 0.6 | 0.2 ± 0.6 |  |
| C#CCNOC(=O)O | 78.0 ± 0.6 | 17.4 ± 0.6 |  |


**C=C(OC)C(C)(S)CN**

| product | barrier (kcal/mol) | reaction energy (kcal/mol) | kind |
|---|---|---|---|
| C=N.CO/C(C)=C(/C)S | 53.6 ± 0.6 | 25.1 ± 0.6 |  |
| C=C(OC)C(C)=S.CN | 71.3 ± 0.6 | 21.8 ± 0.6 | loss of methylamine |
| C=C(OC)C(C)S.C=N | 99.1 ± 0.7 | 23.7 ± 0.6 |  |


**CCCSC(=O)F**

| product | barrier (kcal/mol) | reaction energy (kcal/mol) | kind |
|---|---|---|---|
| C=CC.OC(F)=S | 56.5 ± 0.5 | 34.8 ± 0.5 | loss of propene |
| CCCOC(F)=S | 67.1 ± 0.5 | 17.5 ± 0.5 | [1,3] shift of a group |
| C=CC.O=C(F)S | 71.0 ± 0.5 | 26.4 ± 0.5 | loss of propene |
| CCCF.O=C=S | 75.2 ± 0.5 | 3.4 ± 0.5 |  |
| CCCSF.[C-]#[O+] | 81.9 ± 0.5 | 32.9 ± 0.5 | loss of carbon monoxide |
| O=C(F)CCCS | 89.9 ± 0.5 | 0.8 ± 0.5 |  |
| CCC=S.O=CF | 91.0 ± 0.6 | 29.6 ± 0.5 |  |
| C[C@@H]1CS[C@]1(O)F | 96.7 ± 0.5 | 16.5 ± 0.5 |  |


**F/C=C(\Cl)C1C=N1**

| product | barrier (kcal/mol) | reaction energy (kcal/mol) | kind |
|---|---|---|---|
| N#C/C=C(/Cl)CF | 30.9 ± 2.1 | -43.3 ± 0.5 |  |


**C/C=C(\Br)NC.C[C@@]12O[C@@H]1C2=S**

| product | barrier (kcal/mol) | reaction energy (kcal/mol) | kind |
|---|---|---|---|
| C/N=C(\Br)[C@@H](C)S[C@@H]1[C@H]2O[C@]21C | 16.9 ± 0.8 | -30.3 ± 0.8 | addition |


**CCN(C)CONC**

| product | barrier (kcal/mol) | reaction energy (kcal/mol) | kind |
|---|---|---|---|
| C=N.CCN(C)CO | 59.9 ± 0.6 | -17.4 ± 0.6 |  |
| C=C.CNCONC | 71.9 ± 0.6 | 19.9 ± 0.6 | loss of ethylene |


**CS/N=C(\CC(C)O)NC=O**

| product | barrier (kcal/mol) | reaction energy (kcal/mol) | kind |
|---|---|---|---|
| CS/N=C(CC(C)O)/N=C/O | 44.7 ± 0.8 | 8.4 ± 0.8 | [1,3] hydrogen shift |
| C=C(NC=O)NSC.CC=O | 51.7 ± 0.8 | 22.3 ± 0.8 | loss of acetaldehyde |
| C=S.CC(O)CC(=N)NC=O | 57.9 ± 0.8 | 22.8 ± 0.8 |  |
| C/C=C/C(=N\SC)NC=O.O | 71.8 ± 0.8 | 16.2 ± 0.8 | loss of water |
| C=CC/C(=N\SC)NC=O.O | 74.9 ± 0.8 | 20.3 ± 0.8 | loss of water |
| C.CC(O)/C=C(\N=S)NC=O | 84.8 ± 2.1 | 35.4 ± 2.1 | loss of methane |


**CO/C(F)=N/C(C)(CO)OC**

| product | barrier (kcal/mol) | reaction energy (kcal/mol) | kind |
|---|---|---|---|
| C=O.COC(F)/N=C(\C)CO | 52.6 ± 0.8 | 20.9 ± 0.8 | loss of formaldehyde |
| C=O.COC(F)/N=C(/C)CO | 54.4 ± 0.8 | 23.2 ± 0.8 | loss of formaldehyde |
| CO[C@@]1(F)N[C@](C)(OC)CO1 | 54.7 ± 0.8 | -10.9 ± 0.8 |  |
| C=O.CO/C(C)=N\C(F)OC | 66.9 ± 0.8 | 22.4 ± 0.8 | loss of formaldehyde |
| C=O.CO/C(C)=N/C(F)OC | 67.1 ± 0.8 | 16.7 ± 0.8 | loss of formaldehyde |
| CO/C(C)=C/O.COC(=N)F | 70.5 ± 0.8 | 19.5 ± 0.8 |  |
| COCC(C)(O)/N=C(\F)OC | 85.4 ± 0.8 | -1.2 ± 0.8 |  |


**N#CC12CCCC1=CPC2**

| product | barrier (kcal/mol) | reaction energy (kcal/mol) | kind |
|---|---|---|---|
| C#N.C1=PCC2=C1CCC2 | 42.2 ± 0.7 | 20.0 ± 0.7 | loss of hydrogen cyanide |
| N#C[C@@]12CCC[C@@]13CP3C2 | 53.7 ± 2.1 | 9.6 ± 0.7 |  |
| C=P/C=C1/CCCC1=C=N | 75.2 ± 0.9 | 38.7 ± 0.7 |  |
| N=C1P2C=C3CCCC13C2 | 81.2 ± 0.8 | 21.0 ± 0.7 |  |
| C=CCC1=CPCC1=C=N | 86.0 ± 0.7 | 37.4 ± 0.7 |  |
| C/P=C\C1=C(C#N)CCC1 | 101.2 ± 2.1 | 9.2 ± 0.7 |  |


**CC[C@@](C)(F)[Si@@](C)(O)CC**

| product | barrier (kcal/mol) | reaction energy (kcal/mol) | kind |
|---|---|---|---|
| CCC(C)(CC)[Si](C)(O)F | 40.1 ± 0.7 | -47.0 ± 0.7 |  |
| C=C(CC)[Si](C)(O)CC.F | 47.8 ± 0.7 | 12.5 ± 0.7 | loss of hydrogen fluoride |
| C.CC[Si](=O)C(C)(F)CC | 68.4 ± 0.7 | 41.0 ± 0.7 | loss of methane |
| CCC(C)F.CC[Si](C)=O | 72.7 ± 0.7 | 35.8 ± 0.7 |  |
| C=C.CC[C@@](C)(F)[Si@@H](C)O | 90.3 ± 0.7 | 34.6 ± 0.7 | loss of ethylene |
| C=[Si](O)C(C)(F)CC.CC | 91.7 ± 0.7 | 55.3 ± 0.7 | loss of ethane |
| CCC(C)(F)C[Si](C)(C)O | 110.7 ± 2.2 | -11.3 ± 0.7 |  |


**S=C=C1NC1S**

| product | barrier (kcal/mol) | reaction energy (kcal/mol) | kind |
|---|---|---|---|
| [NH-]/C(C#[S+])=C/S | 25.4 ± 2.0 | 13.1 ± 2.0 | ring opening |
| NC(=C=S)C=S | 35.1 ± 0.4 | -34.5 ± 0.5 |  |
| S=C=CNC=S | 35.4 ± 0.5 | -32.2 ± 0.4 |  |
| N=C(C=S)C=S | 42.9 ± 2.1 | -33.3 ± 0.5 |  |
| S.S=C=C1C=N1 | 63.1 ± 0.4 | 28.3 ± 0.5 | loss of hydrogen sulfide |